Calculated barriers for different R in [R]C=CCCl with acetaldehyde enolate (substitution at carbon) (gas phase, electronic energies; relative to the pair in contact; products in contact; lowest routes found; from a machine-learned potential, ±0.6 kcal/mol)

R = methoxy: C=C[O-].CO/C=C/CCl → C=COC/C=C/OC.[Cl-]

| R | barrier relative to R = H (kcal/mol) | reaction energy (kcal/mol) |
|---|---|---|
| hydroxymethyl | -4.7 | -29.2 |
| methoxycarbonyl | -4.0 | -23.4 |
| ethynyl | -3.4 | -23.4 |
| H | 0.0 | -22.6 |
| methoxy | 1.7 | -18.6 |
(R = H: 14.1 kcal/mol)